Ring closure (ring of 4), calculated barrier and reaction energy (gas phase, no zero-point energy; from a machine-learned potential)

(barrier, reaction energy; kJ/mol)
C=CC(BC)=C=CO | CBC1=CC/C1=C/O | 144 ± 2 | -26 ± 2
C=C=CC(O)=C=C | C=C1C=C(O)C1=C | 114 ± 2 | -91 ± 1
C=C/C(N)=C/SC | CSC1CC=C1N | 167 ± 2 | 40 ± 2
C/C=C(Br)/N=N/C | CC1C(Br)=NN1C | 139 ± 2 | 15 ± 2
CC(C)(S)C(=C=O)C=S | CC(C)(S)C1=CSC1=O | 24 ± 3 | -10 ± 3
S=C=C(S)C1=COC1 | S=C1C(S)=C2COC12 | 160 ± 2 | 92 ± 2